Ring closure (ring of 5), calculated barrier and reaction energy (gas phase, no zero-point energy; closed-shell steps only; from a machine-learned potential)

(barrier, reaction energy; kcal/mol)
C=C=CPC(=C)C | C=C1C=[PH]=C(C)C1 | 38.5 ± 0.5 | 18.0 ± 2.1
C#CSC1=CCCCO1 | [C-]1=CC2CCCOC2=[S+]1 | 43.5 ± 0.6 | 18.8 ± 0.6
C=CN=C=C=C1CCO1 | [C]1N=CC/C1=C1/CCO1 | 50.1 ± 0.6 | 17.7 ± 0.6
C#CN(C#CC#N)CO | N#CC1=C=[N+](CO)[C-]=C1 | 63.9 ± 2.1 | 20.4 ± 2.1